Isomers, calculated energies in kcal/mol (gas phase, electronic energies; best shapes found; machine-learned potential, ±0.6 kcal/mol)

CO/C=C/C(F)=C/Cl < CO/C=C/C=C(\F)Cl < F/C(=C\C1CO1)CCl < CO[C@@H]1C=C(F)[C@H]1Cl
0.0, 0.3, 6.5, 10.0

C[C@@H]1NC[C@H](O)C1=O < C=CC(=O)C(O)CN < C[C@@H]1O[C@@H](CN)C1=O < C=C[C@@]1(O)NC[C@H]1O < C=C[C@@]1(O)O[C@@H]1CN
0.0, 9.5, 17.5, 27.5, 30.6

C#C[Si@@]1(N)C[C@H](Cl)C=N1 < C#C[Si@@H]1C[C@H](Cl)C(=N)N1 < C#C[Si@@H](N)C[C@H](Cl)C#N < C#C[Si@@H](N)C[C@@]1(Cl)C=N1
0.0, 13.0, 21.4, 58.4

CO[C@@]1(C(=O)Cl)C[C@@H]1O < CO/C(CC=O)=C(/O)Cl < COC(=C=O)C(O)CCl
0.0, 2.5, 12.0